Easiest reactions found, calculated (gas phase, no zero-point energy; relative to the pair in contact; products in contact)

COc1ccc([SiH2]Cl)cc1.[Br-]

| product | barrier (kcal/mol) | reaction energy (kcal/mol) |
|---|---|---|
| CBr.[O-]c1ccc([SiH2]Cl)cc1 | 28.4 ± 0.9 | +17.6 ± 0.8 |

---

CS[SiH2]Cl.[Cl-]

| product | barrier (kcal/mol) | reaction energy (kcal/mol) |
|---|---|---|
| CCl.[S-][SiH2]Cl | 15.6 ± 0.3 | -2.0 ± 0.3 |

---

OB(O)[SiH2]Cl.[C-]#N

| product | barrier (kcal/mol) | reaction energy (kcal/mol) |
|---|---|---|
| C#N.[O-]B(O)[SiH2]Cl | 1.3 ± 0.5 | -4.9 ± 0.5 |